Calculated reaction energies (electronic energies, gas phase; ±0.7 kcal/mol)

reactant: CC/C(CF)=N/C(O)=S
product: CCC(=C\F)/N=C(/O)S
reaction energy: 8.0 kcal/mol

reactant: C=C(C)C(=C=C=S)C=C=N
product: C=C(C)/C(C=C=S)=C/C#N
reaction energy: -30.7 kcal/mol

reactant: C=C(C)C(=C=C=S)C=C=N
product: C=C(C)C(=C=C=S)C1C=N1
reaction energy: 20.9 kcal/mol